Lowest calculated barriers found (gas phase, no zero-point energy; reactants and products apart)

**COC(=O)SN.N#CCC1=CNO1**

| product | reaction energy (kJ/mol) | barrier (kJ/mol) | kind |
|---|---|---|---|
| CO[C@@](O)(SN)[C@@H]1NO/C1=C/C#N | -12 ± 4 | 157 ± 4 | addition |
| COC(=O)SNC1(CC#N)CNO1 | -105 ± 4 | 209 ± 4 | addition |
| COC(=O)SN[C@@H]1NO[C@H]1CC#N | -106 ± 4 | 218 ± 4 | addition |

**CC12CCN(S)C=C1O2**

| product | reaction energy (kJ/mol) | barrier (kJ/mol) | kind |
|---|---|---|---|
| CC1=C([O-])C=[N+](S)CC1 | -84 ± 3 | 47 ± 3 | ring opening |
| CC12CC[N+]1(S)C=C2[O-] | +16 ± 3 | 105 ± 3 | [1,4] shift of a group |
| C[C@@]12CC[N+]([S-])=C[C@@H]1O2 | -137 ± 3 | 190 ± 3 | [1,4] hydrogen shift |

**CCC1(F)CCOCO1**

| product | reaction energy (kJ/mol) | barrier (kJ/mol) | kind |
|---|---|---|---|
| C/C=C1\CCOCO1.F | +97 ± 3 | 211 ± 3 | loss of hydrogen fluoride |
| CCC1=CCOCO1.F | +83 ± 3 | 215 ± 3 | loss of hydrogen fluoride |
| F.[CH]OCCC(=O)CC | +298 ± 3 | 254 ± 3 | loss of hydrogen fluoride |
| C=C(F)CC.C=O.C=O | +241 ± 3 | 346 ± 3 |  |
| C=CC(F)(CC)OCO | +62 ± 3 | 348 ± 3 |  |
| CC/C(F)=C/COCO | +91 ± 3 | 362 ± 3 |  |
| CCC(F)(CC)OC=O | -43 ± 3 | 380 ± 9 |  |